Easiest reactions found, calculated (gas phase, no zero-point energy; relative to the pair in contact; products in contact)

Start: C=C=C[N+](=O)[O-].[Cl-]
1. C=C(Cl)C=[N+]([O-])[O-]; barrier 0.38 ± 0.02 eV   reaction energy -0.30 ± 0.02 eV  (addition)
2. C=C=[C-][N+](=O)O.[Cl-]; barrier 1.26 ± 0.02 eV   reaction energy 0.85 ± 0.02 eV  (hydrogen shift, carried by another molecule)
3. C=C=CCl.O=N[O-]; barrier 1.75 ± 0.03 eV   reaction energy 0.66 ± 0.02 eV  (substitution at carbon)

Start: C=C=CB(O)O.[Cl-]
1. C=C(Cl)C=[B-](O)O; barrier 1.06 ± 0.02 eV   reaction energy 0.93 ± 0.02 eV  (addition)

Start: C=C=CC(F)F.[C-]#N
1. C#N.[CH-]=C=CC(F)F; barrier 0.50 ± 0.02 eV   reaction energy 0.40 ± 0.02 eV  (hydrogen transfer between molecules)
2. C#N.[CH2-]C#CC(F)F; barrier 0.58 ± 0.02 eV   reaction energy 0.47 ± 0.02 eV  (hydrogen transfer between molecules)
3. [CH2-]/C(C#N)=C/C(F)F; barrier 0.59 ± 0.02 eV   reaction energy -1.04 ± 0.03 eV  (addition)
4. N#CC/[C-]=C/C(F)F; barrier 0.62 ± 0.02 eV   reaction energy -0.20 ± 0.02 eV  (addition)
5. [CH2-]/C(C#N)=C\C(F)F; barrier 0.63 ± 0.02 eV   reaction energy -1.03 ± 0.02 eV  (addition)
6. N#CC/[C-]=C\C(F)F; barrier 0.72 ± 0.02 eV   reaction energy -0.17 ± 0.02 eV  (addition)
7. C=[C-]C(C#N)C(F)F; barrier 0.83 ± 0.02 eV   reaction energy 0.25 ± 0.02 eV  (addition)

Start: C=C=COC(F)(F)F.[C-]#N
1. N#CC/[C-]=C/OC(F)(F)F; barrier 0.44 ± 0.03 eV   reaction energy -0.41 ± 0.03 eV  (addition)
2. C=[C-]C(C#N)OC(F)(F)F; barrier 0.68 ± 0.03 eV   reaction energy 0.02 ± 0.03 eV  (addition)
3. [CH2-]/C(C#N)=C/OC(F)(F)F; barrier 0.69 ± 0.03 eV   reaction energy -0.81 ± 0.03 eV  (addition)
4. [CH2-]/C(C#N)=C\OC(F)(F)F; barrier 0.70 ± 0.03 eV   reaction energy -0.99 ± 0.03 eV  (addition)
5. C=C=CC#N.[O-]C(F)(F)F; barrier 1.29 ± 0.03 eV   reaction energy -1.84 ± 0.03 eV  (substitution at carbon)

Start: C=C=COC(C)=O.[C-]#N
1. C=C=COC(C)([O-])C#N; barrier 0.30 ± 0.03 eV   reaction energy -0.05 ± 0.03 eV  (addition)
2. C#N.C=C=COC(=C)[O-]; barrier 0.56 ± 0.03 eV   reaction energy 0.15 ± 0.03 eV  (hydrogen transfer between molecules)
3. C#N.[CH-]=C=COC(C)=O; barrier 0.70 ± 0.03 eV   reaction energy 0.66 ± 0.03 eV  (hydrogen transfer between molecules)
4. C=[C-]C(C#N)OC(C)=O; barrier 0.71 ± 0.03 eV   reaction energy 0.11 ± 0.03 eV  (addition)
5. [CH2-]/C(C#N)=C/OC(C)=O; barrier 0.77 ± 0.03 eV   reaction energy -0.66 ± 0.03 eV  (addition)

Start: C#CC=C=C.[C-]#N
1. C#C[C-]=C=C.C#N; barrier 0.40 ± 0.02 eV   reaction energy 0.26 ± 0.02 eV  (hydrogen transfer between molecules)
2. C#C[CH-]C#C.C#N; barrier 0.50 ± 0.02 eV   reaction energy 0.38 ± 0.02 eV  (hydrogen transfer between molecules)
3. [CH-]=C=CC(=C)C#N; barrier 0.58 ± 0.02 eV   reaction energy -1.25 ± 0.02 eV  (addition)
4. C#C/C=[C-]/CC#N; barrier 0.62 ± 0.02 eV   reaction energy -0.09 ± 0.02 eV  (addition)
5. C=[C-]C=C=CC#N; barrier 0.75 ± 0.02 eV   reaction energy -0.42 ± 0.02 eV  (addition)
6. [CH-]=C(C#N)C=C=C; barrier 0.91 ± 0.02 eV   reaction energy -0.10 ± 0.02 eV  (addition)
7. C#CC(C#N)[C-]=C; barrier 0.95 ± 0.02 eV   reaction energy 0.45 ± 0.02 eV  (addition)

Start: C=C=Cc1ccc(OC)cc1.[CH2-]C#N
1. C=C=[C-]c1ccc(OC)cc1.CC#N; barrier 0.53 ± 0.04 eV   reaction energy -0.05 ± 0.04 eV  (hydrogen transfer between molecules)
2. C=[C-]/C=C1\C=CC(OC)=CC1CC#N; barrier 0.75 ± 0.04 eV   reaction energy 0.24 ± 0.04 eV  (addition)
3. C=C=Cc1[c-]cc(OC)cc1.CC#N; barrier 0.92 ± 0.04 eV   reaction energy 0.75 ± 0.04 eV  (hydrogen transfer between molecules)

Start: C=C=C.[CH2-]C#N
1. CC#N.[CH-]=C=C; barrier 0.40 ± 0.02 eV   reaction energy 0.00 ± 0.02 eV  (hydrogen transfer between molecules)
2. C=C([CH2-])CC#N; barrier 0.51 ± 0.02 eV   reaction energy -1.01 ± 0.02 eV  (addition)
3. C=[C-]CCC#N; barrier 0.97 ± 0.02 eV   reaction energy -0.37 ± 0.02 eV  (addition)

Start: C=C=CCl.[CH2-]C#N
1. CC#N.[CH2-]C#CCl; barrier 0.15 ± 0.02 eV   reaction energy -0.36 ± 0.02 eV  (hydrogen transfer between molecules)
2. C#CCCC#N.[Cl-]; barrier 0.19 ± 0.02 eV   reaction energy -2.43 ± 0.02 eV
3. CC#N.[CH-]=C=CCl; barrier 0.22 ± 0.02 eV   reaction energy -0.32 ± 0.02 eV  (hydrogen transfer between molecules)
4. [CH2-]/C(=C\Cl)CC#N; barrier 0.27 ± 0.02 eV   reaction energy -1.43 ± 0.02 eV  (addition)
5. C=[C-]C(Cl)CC#N; barrier 0.49 ± 0.02 eV   reaction energy -0.52 ± 0.02 eV  (addition)

Start: C=C=CC=O.[CH2-]C#N
1. C=C=C=C[O-].CC#N; barrier 0.32 ± 0.03 eV   reaction energy -0.81 ± 0.02 eV  (hydrogen transfer between molecules)

Start: C=C=COC(F)(F)F.[CH2-]C#N
1. N#CCC/[C-]=C/OC(F)(F)F; barrier 0.14 ± 0.03 eV   reaction energy -1.06 ± 0.03 eV  (addition)
2. CC#N.[CH2-]C#COC(F)(F)F; barrier 0.15 ± 0.03 eV   reaction energy -0.41 ± 0.03 eV  (hydrogen transfer between molecules)
3. CC#N.[CH-]=C=COC(F)(F)F; barrier 0.20 ± 0.03 eV   reaction energy -0.40 ± 0.03 eV  (hydrogen transfer between molecules)
4. [CH2-]/C(=C\OC(F)(F)F)CC#N; barrier 0.27 ± 0.03 eV   reaction energy -1.57 ± 0.04 eV  (addition)

Start: C=C=COC.[CH2-]C#N
1. CO/C=[C-]/CCC#N; barrier 0.34 ± 0.02 eV   reaction energy -0.65 ± 0.02 eV  (addition)
2. CC#N.[CH2-]C#COC; barrier 0.51 ± 0.02 eV   reaction energy 0.23 ± 0.02 eV  (hydrogen transfer between molecules)
3. CC#N.[CH-]=C=COC; barrier 0.55 ± 0.02 eV   reaction energy 0.17 ± 0.02 eV  (hydrogen transfer between molecules)
4. [CH2-]/C(=C/OC)CC#N; barrier 0.61 ± 0.03 eV   reaction energy -0.84 ± 0.02 eV  (addition)
5. C=C=CO[CH2-].CC#N; barrier 1.12 ± 0.02 eV   reaction energy 1.01 ± 0.02 eV  (hydrogen transfer between molecules)
6. C#C[N-]/C(C)=C/OC; barrier 1.89 ± 0.02 eV   reaction energy -0.32 ± 0.02 eV  (addition)